Computed reactions and barriers (gas phase, electronic energies; products apart, ions in contact; closed-shell steps only)

BC1=N[CH2:1][C:2]1(C)CO → B/C(N=[CH2:1])=[C:2](\C)CO (ring opening): broken C1–C2; reaction energy -7.8 ± 0.6 kcal/mol   barrier 31.7 ± 0.6 kcal/mol

* * *

C=CC[C@@H]1C(C)=N[S:1][C@H:2]1[SH:3] → C=CCC(/C(C)=N\[SH:1])[CH:2]=[S:3] (rearrangement): broken S1–C2, S3–H4; formed S1–H4; reaction energy 23.4 ± 0.7 kcal/mol   barrier 40.6 ± 0.7 kcal/mol

CC1=NS[C@@H]([SH:3])[C@@H]1C[CH:2]=[CH2:1] → CC1=NS[C@@H]2[C@@H]1C[CH2:2][CH2:1][S:3]2 (rearrangement): broken S3–H4; formed C1–S3, C2–H4; reaction energy -13.0 ± 0.7 kcal/mol   barrier 56.0 ± 2.1 kcal/mol

C=CC[C@@H:1]1C(C)=NS[C@H:2]1[SH:3] → C=CC[CH2:1]/C(C)=N\S[CH:2]=[S:3] (rearrangement): broken C1–C2, S3–H4; formed C1–H4; reaction energy 14.4 ± 0.7 kcal/mol   barrier 82.5 ± 0.7 kcal/mol

* * *

O=C=CCC1C[O+:1]1[CH2:2][O:3][CH3:4] → O=C=CCC1C[O+:1]1[CH3:4].[CH2:2]=[O:3] (loss of formaldehyde): broken O1–C2, O3–C4; formed O1–C4; reaction energy 7.2 ± 0.4 kcal/mol   barrier 60.6 ± 0.5 kcal/mol

* * *

C=C[CH2:1][N:2](CC)[O:3]CC → C=C/[CH:1]=[N:2]/CC.CC[OH:3] (loss of ethanol): broken C1–H4, N2–O3; formed O3–H4; reaction energy -20.9 ± 0.6 kcal/mol   barrier 56.4 ± 0.6 kcal/mol

C=CC[N:1]([CH2:2]C)[O:3]CC → C=CC/[N:1]=[CH:2]\C.CC[OH:3] (loss of ethanol): broken N1–O3, C2–H4; formed O3–H4; reaction energy -15.9 ± 0.6 kcal/mol   barrier 60.9 ± 0.6 kcal/mol

C=CCN(CC)[O:1][CH2:2][CH3:3] → C=CCN(CC)[OH:1].[CH2:2]=[CH2:3] (loss of ethylene): broken O1–C2, C3–H4; formed O1–H4; reaction energy 19.3 ± 0.6 kcal/mol   barrier 66.2 ± 0.6 kcal/mol

C=C[CH2:1][N:2](CC)[O:3]CC → C=C[CH:1]([NH:2]CC)[O:3]CC (rearrangement): broken C1–H4, N2–O3; formed C1–O3, N2–H4; reaction energy -32.5 ± 0.6 kcal/mol   barrier 81.6 ± 0.6 kcal/mol

C=CC[N:1]([CH2:2][CH3:3])[O:4]CC → C=CC[N:1]([CH2:2][O:4]CC)[CH3:3] (rearrangement): broken N1–O4, C2–C3; formed N1–C3, C2–O4; reaction energy -22.3 ± 0.6 kcal/mol   barrier 87.8 ± 0.7 kcal/mol